Calculated reaction energies (electronic energies, gas phase; relative to separate molecules; closed-shell steps only; machine-learned potential)

Reactant: C=CC1(N)CCON/C1=C\C
Product: C=C[C@@]1(N)CCO[C@@H](C)C1=N
Reaction energy: -1.73 ± 0.03 eV

Reactant: C=CC1(N)CCON/C1=C\C
Product: C=CC(=N)CCON/C=C\C
Reaction energy: 0.46 ± 0.03 eV

Reactant: C=CC1(N)CCON/C1=C\C
Product: C=CC(=N)/C(=C/C)NOCC
Reaction energy: 0.28 ± 0.03 eV


Reactant: CC1=C(C)ON1
Product: CC(=N)C(C)=O
Reaction energy: -2.68 ± 0.02 eV


Reactant: Cc1ccoc1O.N=CCC1CO1
Product: C[C@@]1([C@H](N)C[C@@H]2CO2)C=COC1=O
Reaction energy: -1.38 ± 0.04 eV

Reactant: Cc1ccoc1O.N=CCC1CO1
Product: C[C@@]1(NCC[C@H]2CO2)C=COC1=O
Reaction energy: -0.92 ± 0.04 eV

Reactant: Cc1ccoc1O.N=CCC1CO1
Product: C=C1C=CO[C@@]1(O)[C@@H](N)C[C@H]1CO1
Reaction energy: -0.64 ± 0.04 eV

Reactant: Cc1ccoc1O.N=CCC1CO1
Product: C#C[C@@](C)(C(=O)O)[C@@H](N)C[C@H]1CO1
Reaction energy: -0.31 ± 0.04 eV

Reactant: Cc1ccoc1O.N=CCC1CO1
Product: CC1=C[C@@H]([C@@H]2O[C@@H]2CC=N)O[C@@H]1O
Reaction energy: -0.56 ± 0.04 eV